Isomers, calculated energies in kJ/mol (gas phase, no zero-point energy; best shapes found; ±3 kJ/mol)

C=NC(C)(NC)C(=C)CCN < C=C1CCNN(C)C1(C)NC < C=NNCC/C(C)=C(/C)NC < C=NN(C)C(C)(NC)C(=C)C < C/N=N\CC/C(C)=C(\C)NC < CN[C@@]1(C)N(C)N2CC[C@@]21C < C#CC(C)(NC)N(C)NCC
0, 17, 36, 64, 71, 112, 161